Ring opening, calculated barrier and reaction energy (gas phase, no zero-point energy; closed-shell steps only)

barrier, reaction energy in kcal/mol
CC1=C(O)NC1(C)N | C/C(N)=C(/C)C(=N)O | 15.6 ± 0.6 | -25.8 ± 0.6
O=C(O)CC1=CC(O)O1 | O=C(O)CC(=O)/C=C/O | 14.5 ± 0.4 | -24.4 ± 0.4
CC1(C)CP2OC21 | CC1(C)[CH-][O+]=PC1 | 35.5 ± 2.1 | +16.9 ± 2.1
C[n+]1c([O-])coc1C(=N)N | CN([C]C(=N)N)C(=O)C=O | 59.0 ± 0.8 | +38.7 ± 0.7
CCC1=C(CC)C(N)O1 | CCC(=O)/C(=C/N)CC | 11.0 ± 0.6 | -26.1 ± 0.6
C#C/C(C)=C1\NC(Br)(C#N)O1 | C#C/C(C)=C([O-])\[NH+]=C(/Br)C#N | 31.9 ± 2.1 | +5.2 ± 2.1
C[C@H]1C=N[C@H]1O | C/C=C\N=C\O | 26.5 ± 0.4 | -17.9 ± 0.4